Loss of hydrogen fluoride, calculated barrier and reaction energy (gas phase, no zero-point energy; products apart; closed-shell steps only; ±0.03 eV)

barrier, reaction energy in eV
- N/N=C(Br)/C(O)=C/CF → C=CC(=O)/C(Br)=N/N.F: 1.32, 0.19
- CC(C)(O)C(F)NN → CC(C)(O)/C=N\N.F: 1.91, 0.49
- O=C(CC(F)(F)F)C(O)F → F.O=CC(=O)CC(F)(F)F: 2.24, 0.57
- CC(F)(/C=C/N)CCN → C/C(=C/C=N)CCN.F: 2.32, 0.50
- C#C[C@H](F)[C@H](C)NC → C#C/C=C(\C)NC.F: 2.76, -0.03
- CC[C@](C)(OC)[C@](F)(Cl)CN → CCC(C)(OC)/C(Cl)=C\N.F: 3.01, 0.37
- C/C=C1/SC1F → C=CC1=CS1.F: 3.39, 1.33